Easiest reactions found, calculated (gas phase, no zero-point energy; reactants and products apart; closed-shell steps only; from a machine-learned potential)

**CC(=O)C12NOC3C[O+]1[BH-]32**

| product | barrier (kcal/mol) | reaction energy (kcal/mol) | kind |
|---|---|---|---|
| CC(=O)C12N[O+]3[BH-]1C3CO2 | 2.3 ± 0.7 | -0.5 ± 0.7 |  |
| BC1COC(C(C)=O)=NO1 | 41.4 ± 0.7 | -6.4 ± 0.8 |  |
| CC1=C2NOC(BO1)CO2 | 52.5 ± 0.7 | -5.0 ± 0.7 |  |

**COP(=O)(OC)OC.c1ccoc1**

| product | barrier (kcal/mol) | reaction energy (kcal/mol) | kind |
|---|---|---|---|
| COP(=O)(O)OC.Cc1ccco1 | 63.8 ± 0.9 | -16.3 ± 0.9 |  |

**C=CC(C)(O)S.CC1=CC1(C)F**

| product | barrier (kcal/mol) | reaction energy (kcal/mol) | kind |
|---|---|---|---|
| C=C1[C@@H](CC[C@@](C)(O)S)[C@]1(C)F | 39.4 ± 0.8 | -26.6 ± 0.8 | addition |
| C=C[C@@](C)(S)O[C@@H]1[C@@H](C)[C@@]1(C)F | 53.6 ± 0.8 | -27.4 ± 0.8 | addition |
| C=C[C@@](C)(O)S[C@]1(C)C[C@]1(C)F | 60.7 ± 0.8 | -36.4 ± 0.8 | addition |

**COP(=O)(OC)OC[SiH3].F**

| product | barrier (kcal/mol) | reaction energy (kcal/mol) | kind |
|---|---|---|---|
| COP(O)(F)(OC)OC[SiH3] | 11.6 ± 0.7 | 2.1 ± 0.7 | addition |
| COP(=O)(O)OC.C[SiH2]F | 26.0 ± 0.8 | -58.9 ± 0.7 |  |
| COP(=O)(OC)OC[SiH2]F.[H][H] | 35.6 ± 0.7 | -27.5 ± 0.7 |  |
| COP(=O)(O)OC.FC[SiH3] | 55.9 ± 0.7 | 3.2 ± 0.7 |  |

**C=C1N2CSN12**

| product | barrier (kcal/mol) | reaction energy (kcal/mol) | kind |
|---|---|---|---|
| C=C1N=[S+]C[N-]1 | 1.4 ± 0.4 | -32.2 ± 2.0 | ring opening |
| C1SCN2N=C12 | 25.6 ± 2.0 | -23.3 ± 0.4 | [1,3] shift of a group |

**C/C=C(/CC)CP(C)N**

| product | barrier (kcal/mol) | reaction energy (kcal/mol) | kind |
|---|---|---|---|
| C/C=C(\C=P\C)CC.N | 60.1 ± 0.6 | 26.7 ± 0.6 | loss of ammonia |
| C/C=C(\C)CC.CP=N | 85.8 ± 0.7 | 31.5 ± 0.6 |  |
| CC[C@@H]1CP(N)C[C@@H]1C | 98.4 ± 0.6 | -13.1 ± 0.6 |  |